Isomers, calculated energies in eV (gas phase, electronic energies; best shapes found; ±0.02 eV)

C=C(C)C(=O)CCC(=O)CC(=O)O  0.00
C/C=C/C(=O)CCC(=O)CC(=O)O  0.03
O=C(O)CC(=O)CCC(=O)C1CC1  0.21
O=C(O)/C=C1\CCC(O)(C2CC2)O1  0.39
O=C(O)CC1(O)CC=C(C2CC2)O1  0.58
O=C(O)C/C(O)=C/CC(=O)C1CC1  0.65